Ring closure (ring of 4): 6 computed examples (electronic energies, gas phase; closed-shell steps only; ±0.6 kcal/mol)

(reaction energy; kcal/mol)
C=C1OC(=O)OCC1=S>>O=C1OCC2=C(CS2)O1  +11
C=C1CCC(S)=C(C)/C1=C\F>>CC1=C(S)CCC2=C1C(F)C2  +9
C=C(F)C(=C)CCO>>OCCC1=C(F)CC1  +8
C=C/C=C(\C)C(C)(C)Cl>>CC(C)(Cl)C1(C)C=CC1  +10
C=CC1=CC(C)CO1>>C[C@H]1COC2=CC[C@@H]21  +25
C=C1CCC(S)=C(C)/C1=C\F>>C=C1CC[C@]2(S)C(C)=C1[C@H]2F  +52